Addition: 25 computed examples (gas phase, electronic energies; relative to separate molecules; closed-shell steps only)

(barrier, reaction energy; kJ/mol)
- CCc1ccco1.O=CO → CCC1=CC(OC=O)CO1: 146 ± 2, 0 ± 2
- C=C/C=C/OC.O=CCCl → C=C=CC(OC)OCCCl: 207 ± 3, 22 ± 3
- CC(=O)Oc1ccco1.CN → CNC1(OC(C)=O)C=CCO1: 181 ± 3, -57 ± 3
- FC(F)c1ccco1.P → FC(F)C1=CC(P)CO1: 201 ± 9, -25 ± 3
- C#N.O=CC(F)(F)F → [CH]NC(=O)C(F)(F)F: 322 ± 2, 117 ± 2
- C#CC=O.CN(C)C → CN(C)CC=C=CO: 275 ± 2, -80 ± 2
- C=CN(C)C.FCc1ccco1 → CN(C)/C=C\C1(CF)C=CCO1: 224 ± 4, 7 ± 4
- COc1ccco1.c1ccncc1 → COC1(c2ccncc2)CC=CO1: 371 ± 4, -56 ± 4
- C=P.COc1ccco1 → C=PC1(OC)CC=CO1: 154 ± 3, -44 ± 3
- CCO.O=C[SiH3] → CCOC(O)[SiH3]: 130 ± 2, -69 ± 2
- C=CCc1ccco1.C=CO → O=CCCCCc1ccco1: 120 ± 2, -138 ± 2
- C=CC=C.COCC=O → C=C[C@@H](C)[C@@H](C=O)OC: 176 ± 9, -97 ± 2
- C=O.Oc1ccccc1 → O=C[C@H]1C=C[C@H](O)C=C1: 228 ± 2, 35 ± 2
- BO.c1coc(-c2ccncc2)c1 → OBC1C=CO/C1=C1\C=CN=CC1: 182 ± 4, 55 ± 4
- Brc1ccco1.c1cc[nH]c1 → BrC1(n2cccc2)C=CCO1: 232 ± 3, -31 ± 3
- S.[SiH3]c1ccco1 → [SiH3]C1=CC(S)CO1: 197 ± 3, -6 ± 2
- N#CC=O.Nc1ccccc1 → N=C(C=O)C1C=CC=CC1=N: 162 ± 3, 46 ± 3
- C=CC=C.COCC=O → C/C=C\CC(=O)COC: 157 ± 2, -118 ± 2
- BO.Cc1ccc(C=O)cc1 → BOC1CC(C=O)=CC=C1C: 272 ± 3, 68 ± 3
- Nc1ccc(-c2ccco2)cc1.[SiH4] → Nc1ccc([C@@H]2C=C[C@@H]([SiH3])O2)cc1: 165 ± 4, -6 ± 4
- C[Si](C)(C)C=O.c1c[nH]cn1 → C[Si](C)(C)[C@@H](O)[C@@H]1N=C=CN1: 323 ± 3, 230 ± 3
- P.c1coc(C2CCC2)c1 → PC1(C2CCC2)C=CCO1: 173 ± 3, -4 ± 3
- F.O=C(O)c1ccco1 → O=C(O)[C@@H]1OC=C[C@H]1F: 226 ± 3, 33 ± 3
- C=CO.CC#Cc1ccco1 → CC#CC1=CC(CC=O)CO1: 152 ± 2, -57 ± 2
- C[Si](C)(C)C=O.c1ccncc1 → C[Si](C)(C)C(=O)C1C=CCN=C1: 188 ± 4, 14 ± 4